Calculated reaction energies (electronic energies, gas phase; reactants and products apart; closed-shell steps only)

reaction, reaction energy (kcal/mol)
CCCN(N)C(F)/C(S)=N\C>>CCCN(N)C(F)C(=S)NC  -16.4 ± 0.8
CS/C(Br)=C(\C)O>>Br.CSC(C)=C=O  17.5 ± 0.5
CS/C(Br)=C(\C)O>>C.C=C(O)C(=S)Br  17.2 ± 0.5
CS/C(Br)=C(\C)O>>C=C=C(Br)SC.O  36.1 ± 0.5
CS/C(Br)=C(\C)O>>C.CSC(Br)=C=O  23.6 ± 0.5
O/C(F)=C/CS.O=NCC1CS1>>O=C(F)[C@@H](CS)ONC[C@H]1CS1  -42.5 ± 0.8
O/C(F)=C/CS.O=NCC1CS1>>ON(C[C@@H]1CS1)[C@](O)(F)/C=C/S  -33.0 ± 0.8
FC#CN1N=CC1Cl>>FC#C/N=N/C=C/Cl  -10.9 ± 0.6
FC#CN1N=CC1Cl>>F/C=[C-]/[N+]1=C(Cl)C=N1  17.6 ± 0.6
CC1=N[C@@H](C)[C@H]1C#CBr>>C/C=N/C(C)=C\C#CBr  -6.8 ± 0.6
CC1=N[C@@H](C)[C@H]1C#CBr>>C=C/N=C(/C)C=C=CBr  -8.3 ± 0.6
CC1=N[C@@H](C)[C@H]1C#CBr>>C=C=NC(C)C=C=CBr  3.1 ± 0.6
CC1=N[C@@H](C)[C@H]1C#CBr>>C/C=C\C#CBr.CC#N  -2.9 ± 0.6
CCC(C#CC(C)=O)NCS>>CCC(C#CC(C)=O)[NH2+]C[S-]  21.9 ± 0.8
CCC(C#CC(C)=O)NCS>>C=NC(C#CC(C)=O)CC.S  16.8 ± 0.8
CCC(C#CC(C)=O)NCS>>CC(O)=C=C1[C@@H](C)[C@@H]1NCS  29.0 ± 0.8
CCCO/C(OC)=C(/N)C#N>>CCCC(N)(C#N)C(=O)OC  -31.4 ± 0.8
CCCO/C(OC)=C(/N)C#N>>CCCOC([C]N)(C#N)OC  36.4 ± 0.8
CCCO/C(OC)=C(/N)C#N>>CCCO/C(OC)=C(/[NH-])C#[NH+]  60.9 ± 2.1
CCCO/C(OC)=C(/N)C#N>>CCC=O.CO/C=C(\N)C#N  8.0 ± 0.8
CC1(C(O)(O)CN)CSCO1>>CC1(C(=O)CN)CSCO1.O  13.7 ± 0.8
CC1(C(O)(O)CN)CSCO1>>C=O.CC1(C(O)(O)CN)CS1  26.0 ± 0.8
CC1(C(O)(O)CN)CSCO1>>C/C(=C\SCO)C(O)(O)CN  14.1 ± 0.8
CC1(C(O)(O)CN)CSCO1>>CC1(C(=O)O)CSCO1.CN  7.4 ± 0.8
CC1(C(O)(O)CN)CSCO1>>CC1CSCO1.NCC(=O)O  4.5 ± 0.8